Calculated reaction path (electronic energies, gas phase; ±3 kJ/mol)

CNC(C)(C)CN=C=O → C[NH+]1CC1(C)C.N#C[O-]

Reactant (Å):
C -0.363 1.694 -1.703
N -1.104 0.849 -0.776
C -0.321 0.128 0.237
C 0.798 0.956 0.867
C -1.294 -0.327 1.314
C 0.252 -1.099 -0.477
N 1.076 -1.884 0.421
C 1.688 -2.916 0.359
O 2.319 -3.901 0.426
H 0.198 2.505 -1.228
H -1.068 2.132 -2.407
H 0.339 1.094 -2.280
H -1.800 1.409 -0.302
H 1.557 1.232 0.135
H 0.387 1.870 1.296
H 1.287 0.391 1.659
H -1.666 0.532 1.875
H -2.143 -0.840 0.860
H -0.804 -1.003 2.012
H 0.857 -0.784 -1.326
H -0.576 -1.701 -0.846

Transition state (Å), 213 kJ/mol above it:
C -0.338 1.733 -1.714
N -0.900 0.685 -0.870
C -0.251 0.228 0.412
C 0.993 0.953 0.838
C -1.229 -0.043 1.519
C -0.132 -0.791 -0.607
N 0.986 -2.221 0.720
C 1.520 -3.201 0.282
O 2.058 -4.183 -0.152
H -0.356 2.695 -1.207
H -0.917 1.789 -2.631
H 0.687 1.483 -1.968
H -1.908 0.658 -0.833
H 1.669 1.146 0.010
H 0.753 1.890 1.339
H 1.506 0.287 1.529
H -1.476 0.868 2.061
H -2.146 -0.497 1.138
H -0.761 -0.761 2.190
H 0.726 -0.812 -1.255
H -0.865 -1.572 -0.685

Product (Å), at 193 kJ/mol:
C -0.325 1.254 -1.926
N -0.950 0.421 -0.899
C -0.296 0.107 0.455
C 0.999 0.810 0.732
C -1.269 0.043 1.593
C -0.385 -0.935 -0.564
N 1.115 -2.319 1.460
C 1.835 -2.097 0.542
O 2.496 -1.790 -0.443
H -0.445 2.303 -1.675
H -0.796 1.039 -2.881
H 0.728 1.006 -1.984
H -1.956 0.491 -0.849
H 1.732 0.660 -0.055
H 0.833 1.871 0.917
H 1.410 0.346 1.628
H -1.421 1.020 2.048
H -2.230 -0.367 1.281
H -0.833 -0.642 2.321
H 0.505 -1.177 -1.130
H -1.127 -1.709 -0.449

Changing bonds at start, saddle and product (Å; atoms numbered as listed): C6-N7 1.45, 2.25, 2.87; N2-C6 2.39, 1.68, 1.51


O=N[C@@]12N=N[C@@H]1C2=O → O=C1ON=C2N=NC12 ([1,3] shift of a group)

Reactant (Å):
O -1.163 -1.707 -1.128
N -0.193 -1.810 -0.404
C 0.244 -0.566 0.125
N 1.589 -0.262 0.571
N 1.536 0.978 0.262
C 0.164 0.970 -0.267
C -0.713 0.439 0.797
O -1.722 0.513 1.393
H -0.186 1.497 -1.141

Transition state (Å), 9 kJ/mol above it:
O -1.233 -1.645 -1.079
N -0.174 -1.803 -0.465
C 0.353 -0.621 -0.005
N 1.578 -0.284 0.590
N 1.464 0.989 0.381
C 0.136 0.878 -0.299
C -0.789 0.549 0.747
O -1.626 0.588 1.538
H -0.154 1.398 -1.201

Product (Å), at -197 kJ/mol:
O -1.381 -1.088 0.086
N -0.096 -1.702 -0.052
C 0.683 -0.745 -0.397
N 1.947 -0.379 0.270
N 1.450 0.719 0.635
C 0.151 0.614 -0.225
C -1.244 0.292 0.266
O -2.142 0.973 0.630
H 0.186 1.365 -1.005

Changing bonds at start, saddle and product (Å; atoms numbered as listed): C3-C7 1.54, 1.80, 2.29; O1-C7 2.92, 2.89, 1.40